Calculated reaction energies (gas phase, electronic energies; products apart; closed-shell steps only; machine-learned potential, ±0.8 kcal/mol)

Reactions of Cc1ccc(C[SiH2]CC(=O)O)cc1
  CC1=C[C@H]2OC(=O)C[SiH2]C[C@@H]2C=C1   ΔE 33.4 kcal/mol
  Cc1ccc(C[SiH2]C=C=O)cc1.O   ΔE 29.9 kcal/mol
  CC1=C[C@H]2O[C@H](O)C[SiH2]C=C2C=C1   ΔE 50.3 kcal/mol


Reactions of C=C=C=C1CNP(C(=S)Cl)C1
  C=C=C=C1CNP(#CSCl)C1   ΔE 20.1 kcal/mol
  C=C=C=C1C=PNC1.S=CCl   ΔE 22.9 kcal/mol
  CC#CC1=CP(C(=S)Cl)NC1   ΔE -13.5 kcal/mol
  CC#CC1=CNP(C(=S)Cl)C1   ΔE -17.3 kcal/mol
  S=C(Cl)P1C[C-]2C#CC[NH+]1C2   ΔE 66.4 kcal/mol


Reactions of O=[N+]([O-])[SiH2]CCCl
  O=NO[SiH2]CCCl   ΔE -16.4 kcal/mol
  [O-]/[N+](O)=[SiH]\CCCl   ΔE 29.2 kcal/mol
  ClC1C[SiH2]1.O=NO   ΔE 46.1 kcal/mol


Reactions of CC1(C)OC[C@H]2C[C@]1(F)C=N2
  C=C(C)[C@@]1(F)C=N[C@@H](CO)C1   ΔE 7.3 kcal/mol
  CC(C)[C@@]1(F)C=N[C@@H](C=O)C1   ΔE -1.6 kcal/mol
  CC1(C)OCC2C=C1C=N2.F   ΔE 57.9 kcal/mol
  C=C1C(F)N=CCOC1(C)C   ΔE 16.5 kcal/mol
  CC1(C)OCC=CC1(F)C=N   ΔE 10.7 kcal/mol